Calculated reaction path (gas phase, no zero-point energy; ±1.8 kJ/mol)

C=CC=C=C=CCO → C/C=C\C#C/C=C\O ([1,7] hydrogen shift)

Start (Å)
C 1.9 -1.7 -1.2
C 0.8 -2.5 -1.2
C -0.5 -2.2 -0.8
C -0.9 -1.0 -0.3
C -1.2 0.1 0.2
C -1.5 1.3 0.7
C -0.4 2.4 0.8
O -0.2 2.8 2.2
H 1.8 -0.7 -0.8
H 2.8 -2.0 -1.6
H 0.9 -3.5 -1.7
H -1.3 -2.9 -0.8
H -2.5 1.6 1.1
H 0.5 2.1 0.4
H -0.8 3.3 0.3
H 0.0 2.0 2.7

Saddle point (Å), 158 kJ/mol above the start
C 1.2 -0.3 -0.8
C 0.8 -1.5 -0.3
C -0.5 -2.0 -0.4
C -1.4 -1.0 -0.4
C -1.8 0.2 -0.3
C -1.4 1.5 0.1
C -0.1 1.5 0.7
O 0.1 0.6 1.8
H 0.6 0.1 -1.7
H 2.2 -0.0 -0.9
H 1.6 -2.2 0.1
H -0.7 -3.0 -0.4
H -1.9 2.4 -0.2
H 0.7 0.9 -0.1
H 0.3 2.4 1.0
H -0.4 -0.2 1.7

Product (Å), -86 kJ/mol from the start
C 1.8 -1.0 -1.5
C 0.8 -2.1 -1.1
C -0.4 -1.9 -0.5
C -0.8 -0.6 -0.1
C -1.3 0.5 0.2
C -1.7 1.8 0.7
C -1.1 2.3 1.8
O -0.2 1.7 2.5
H 1.9 -1.0 -2.6
H 2.7 -1.2 -1.1
H 1.1 -3.1 -1.4
H -1.0 -2.7 -0.3
H -2.5 2.3 0.2
H 1.4 -0.0 -1.2
H -1.4 3.3 2.2
H 0.0 0.8 2.1

Changing bonds at start, saddle and product (Å; atoms numbered as listed): C7–H14 1.09, 1.31, 4.57; C1–H14 4.30, 1.44, 1.09